Computed reactions and their energies (gas phase, electronic energies; reactants and products apart; closed-shell steps only; machine-learned potential)

Reactions of CCC1OCCNN1C
1. C=NC(CC)OCCN; energy change -7.6 ± 0.6 kcal/mol
2. CCC(NC)OCC=N; energy change -8.8 ± 0.6 kcal/mol
3. C=NN(C)C(CC)OC; energy change +9.6 ± 0.6 kcal/mol

* * *

Reactions of OC1(OCl)CC1.S=C=C=NN1NS1
1. S=C(/C=N/N1NS1)OC1(OCl)CC1; energy change -45.7 ± 2.2 kcal/mol

* * *

Reactions of O=C(C(O)O)C1C=CO1
1. O=C/C=C/C(=O)C(O)O; energy change -28.4 ± 0.4 kcal/mol
2. O.O=CC(=O)C1C=CO1; energy change +14.7 ± 0.4 kcal/mol
3. O/C(=C1\C=CO1)C(O)O; energy change +11.4 ± 0.4 kcal/mol
4. C#C.O=CC(=O)C(O)O; energy change +19.4 ± 0.4 kcal/mol

* * *

Reactions of C[C@@]1(O)C[C@H](Cl)CO1
1. CC(=O)CC(Cl)CO; energy change +2.1 ± 0.6 kcal/mol
2. CC(=O)OCC(C)Cl; energy change -9.0 ± 0.6 kcal/mol
3. C.O=C1CC(Cl)CO1; energy change +0.4 ± 0.6 kcal/mol

* * *

Reactions of C[C@@H]1S[C@@H](N)[C@H]1SN
1. CC=S.N/C=C\SN; energy change +25.4 ± 0.6 kcal/mol
2. CC(S)/C(=C/N)SN; energy change +2.2 ± 0.6 kcal/mol
3. C/C=C/SN.NC=S; energy change +14.6 ± 0.6 kcal/mol
4. NS[C@H]1CCS[C@H]1N; energy change -9.7 ± 0.6 kcal/mol

* * *

Reactions of CC(Cl)=C(O)O.CNC=C(C)C
1. CN[C@@H](C(C)C)[C@@](C)(Cl)C(=O)O; energy change -38.0 ± 0.8 kcal/mol
2. C=C(C)[C@@H](NC)[C@@](C)(Cl)C(O)O; energy change -16.8 ± 0.8 kcal/mol